Computed reactions, easiest found (electronic energies, gas phase; products apart; closed-shell steps only)

**O=C=C(N=O)C(S)CO**
* O=C1SC(CO)/C1=N\O, barrier 30.2 ± 0.7 kcal/mol   reaction energy -26.4 ± 0.6 kcal/mol
* O=C1OCC(S)/C1=N/O, barrier 39.8 ± 0.6 kcal/mol   reaction energy -37.0 ± 0.6 kcal/mol
* O=NC1=C(O)OCC1S, barrier 44.3 ± 0.6 kcal/mol   reaction energy -14.8 ± 0.6 kcal/mol
* O=N[C@H]1C(=O)S[C@H]1CO, barrier 50.1 ± 0.6 kcal/mol   reaction energy -7.5 ± 0.6 kcal/mol
* O=N[C@H]1C(=O)S[C@@H]1CO, barrier 50.9 ± 0.6 kcal/mol   reaction energy -9.8 ± 0.6 kcal/mol
* O=NC1=C(O)SC1CO, barrier 69.3 ± 0.6 kcal/mol   reaction energy -0.6 ± 0.6 kcal/mol
**CC(=O)CCBc1ccc(N)cc1**
* CC(=O)CCBC1=CCC(=N)C=C1, barrier 83.0 ± 0.9 kcal/mol   reaction energy 31.2 ± 0.9 kcal/mol  ([1,3] hydrogen shift)
**CP(C)C(CC#N)N=O**
* C=PC.N#CC/C=N/O, barrier 32.9 ± 0.6 kcal/mol   reaction energy 16.7 ± 0.6 kcal/mol
* CP1C(CC#N)[N+]1(C)[O-], barrier 54.5 ± 0.6 kcal/mol   reaction energy 16.1 ± 0.6 kcal/mol
* CP(C)/C(CC#N)=N\O, barrier 57.6 ± 0.6 kcal/mol   reaction energy -15.0 ± 0.6 kcal/mol  ([1,3] hydrogen shift)
* C=C=NO/N=C/P(C)C, barrier 67.7 ± 0.7 kcal/mol   reaction energy 53.5 ± 0.7 kcal/mol  ([3,3] sigmatropic shift)
* CC(CC#N)P(C)N=O, barrier 77.8 ± 2.1 kcal/mol   reaction energy -1.9 ± 2.1 kcal/mol
* CP(C)C(C=C=N)N=O, barrier 93.0 ± 0.7 kcal/mol   reaction energy 25.6 ± 0.6 kcal/mol